Computed activation energies (gas phase, no zero-point energy; relative to separate molecules; closed-shell steps only; from a machine-learned potential)

C[C@H]1P(C)[C@@]1(C)N=O
1. CC1=[N+]([O-])C(C)P1C; barrier 37.4 ± 0.6 kcal/mol  ([1,2] shift of a group)
2. C/C=C(/C)P(C)#[N+][O-]; barrier 41.7 ± 2.1 kcal/mol
3. C=PC(C)/C(C)=N/O; barrier 45.5 ± 0.6 kcal/mol
4. C=CP(C)/C(C)=N/O; barrier 50.9 ± 0.6 kcal/mol
5. C=CC(C)(N=O)PC; barrier 56.1 ± 0.6 kcal/mol


CC(F)(Cl)C=N.CC1=CNC1
1. C=C1CN[C@H]1[C@@H](N)[C@@](C)(F)Cl; barrier 30.8 ± 0.8 kcal/mol  (addition)


CC/C(C)=N\SC(C)C
1. C=CC.CCC(C)N=S; barrier 63.2 ± 0.6 kcal/mol  (loss of propene)
2. C=C(CC)NSC(C)C; barrier 64.9 ± 0.6 kcal/mol  ([1,3] hydrogen shift)


CC1C=C1S.CCc1ccn(Cl)n1
1. CC[C@]1(SC2=C[C@H]2C)C=CN(Cl)N1; barrier 33.2 ± 0.9 kcal/mol  (addition)
2. CCC1=NN(Cl)C[C@H]1[C@@H]1C(=S)[C@@H]1C; barrier 34.3 ± 0.9 kcal/mol  (addition)
3. CCC1=NN(Cl)C[C@H]1SC1=C[C@@H]1C; barrier 49.2 ± 2.2 kcal/mol  (addition)


CC1=C(OC#N)OC1
1. C=C(C)C(=O)OC#N; barrier 22.3 ± 0.6 kcal/mol  (ring opening)
2. C#N.C=C1COC1=O; barrier 57.8 ± 0.7 kcal/mol  (loss of hydrogen cyanide)
3. CC1[CH-][O+]=C1OC#N; barrier 64.4 ± 0.6 kcal/mol  ([1,2] hydrogen shift)
4. C=C1COC12OC2=N; barrier 70.1 ± 0.6 kcal/mol


C=C(F)N(N)S
1. C/C(F)=[N+](/N)[S-]; barrier 25.1 ± 0.4 kcal/mol  ([1,4] hydrogen shift)
2. C=C(F)N([NH3+])[S-]; barrier 32.3 ± 0.4 kcal/mol  ([1,3] hydrogen shift)
3. C/C(F)=[N+](/[NH-])S; barrier 71.5 ± 0.4 kcal/mol  ([1,4] hydrogen shift)


B[C@H](CCC)[C@H](C)OC=C
1. B/C(=C\C)CCC.CC=O; barrier 41.2 ± 0.7 kcal/mol  (loss of acetaldehyde)


CN(CO)C(C)(O)S
1. CC(=O)N(C)CO.S; barrier 15.1 ± 0.6 kcal/mol  (loss of hydrogen sulfide)
2. C[NH+](CO)C(C)(O)[S-]; barrier 24.1 ± 0.6 kcal/mol  ([1,3] hydrogen shift)
3. CC(=O)S.CNCO; barrier 37.6 ± 0.6 kcal/mol
4. C=O.CNC(C)(O)S; barrier 39.7 ± 0.6 kcal/mol  (loss of formaldehyde)
5. CC(=S)N(C)CO.O; barrier 41.3 ± 0.6 kcal/mol  (loss of water)